Calculated reactions, lowest barriers found (gas phase, no zero-point energy; reactants and products apart; closed-shell steps only)

product, barrier, reaction energy (kcal/mol)

# O=C[C@@]1(N=O)C[C@H]1O
O=CC/C(=C\O)N=O	4.3 ± 0.6	-14.6 ± 0.6
O=CC/C(C=O)=N/O	41.5 ± 0.6	-25.4 ± 0.6

# C1CO1.CC(S)C(=O)O
C[C@@H](S)[C@@]1(O)COCO1	82.4 ± 0.7	-16.4 ± 0.6

# CC(C)C1(Cl)CCOP1
CC(C)C1=POCC1.Cl	46.1 ± 0.6	11.9 ± 0.6  (loss of hydrogen chloride)
CC(C)=C1CCOP1.Cl	49.2 ± 0.6	17.3 ± 0.6  (loss of hydrogen chloride)
CC(C)C1=CCOP1.Cl	52.0 ± 0.6	16.9 ± 0.6  (loss of hydrogen chloride)
CC(C)[C@@H]1POC[C@@H]1Cl	67.7 ± 0.6	2.0 ± 0.6
CC(C)C(P)(Cl)CC=O	94.0 ± 0.6	20.5 ± 0.6
C=C.CC(C)C(Cl)P=O	105.0 ± 0.6	27.2 ± 0.6  (loss of ethylene)

# C#CN[C@@H](N)[C@H](N)F
C=C=N.N=CC(N)F	40.5 ± 0.6	6.7 ± 0.6
C#CN/C(N)=C/N.F	46.1 ± 0.6	16.5 ± 0.6  (loss of hydrogen fluoride)
C=C=N.N/C=C(\N)F	52.2 ± 0.6	12.8 ± 0.6
C#CNC(N)C=N.F	56.2 ± 0.6	16.9 ± 0.6  (loss of hydrogen fluoride)
N[C@@H]1N[C]CN[C@@H]1F	63.8 ± 0.6	2.6 ± 0.6

# CC(CF)N(S)C#CCl
CC(CF)[N+]([S-])=C=CCl	37.0 ± 0.7	-3.8 ± 0.6  ([1,4] hydrogen shift)
C=CCF.SN=C=CCl	45.6 ± 0.6	4.1 ± 0.6
CC(CF)N=C=C(S)Cl	45.6 ± 2.1	-30.3 ± 0.6  ([1,3] shift of a group)
C/C=C/F.SN=C=CCl	48.0 ± 0.6	1.6 ± 0.6
C/C=C\F.SN=C=CCl	48.8 ± 0.6	1.0 ± 0.6
CC(F)CN(S)C#CCl	73.2 ± 0.6	-1.6 ± 0.6
C=CCF.SNC#CCl	74.8 ± 0.6	23.5 ± 0.6

# CCC(P)(CC)C(C)O
CC=O.CCC(P)CC	85.4 ± 0.6	13.6 ± 0.6  (loss of acetaldehyde)

# C=COC(=O)CCN
C=CO/C(O)=C/CN	53.7 ± 0.6	20.0 ± 0.6
C#C.NCCC(=O)O	60.0 ± 0.6	27.5 ± 0.6  (loss of acetylene)
C=COC1(O)CCN1	61.8 ± 0.6	24.8 ± 0.6
C=CO/C(O)=C\CN	74.0 ± 0.6	27.5 ± 0.6  ([1,3] hydrogen shift)
C=COC(C)=O.C=N	102.5 ± 0.6	20.8 ± 0.6

# C=COC(=O)CCF
C=COC(=O)C=C.F	59.2 ± 0.6	11.8 ± 0.6  (loss of hydrogen fluoride)
C#C.O=C(O)CCF	60.9 ± 0.6	29.1 ± 0.6  (loss of acetylene)
CC=O.O=C=CCF	64.5 ± 0.6	26.9 ± 0.6  (loss of acetaldehyde)
C=CO/C(O)=C\CF	73.4 ± 0.6	26.1 ± 0.6  ([1,3] hydrogen shift)
C=CO.O=C=CCF	74.9 ± 0.6	36.1 ± 0.6